Computed reactions and barriers (gas phase, electronic energies; reactants and products apart; closed-shell steps only)

reactant: CC(=[O:3])[CH2:4]SN.Cl[C:1]1=[C:2](Br)OC1
product: C/C([O:3][C@@:1]1(Cl)CO[C@@H:2]1Br)=[CH:4]\SN
bonds: broken C4-H5; formed C1-O3, C2-H5
barrier: 39.9 ± 0.8 kcal/mol
reaction energy: -16.1 ± 0.8 kcal/mol

reactant: C[C:3](CSN)=[O:4].ClC1=[C:1](Br)O[CH2:2]1
product: C[C@@H:3](CSN)[O:4][C@@:1]1(Br)O[CH:2]=C1Cl
bonds: broken C2-H5; formed C1-O4, H5-C3
barrier: 48.6 ± 0.8 kcal/mol
reaction energy: -9.4 ± 0.8 kcal/mol

reactant: CC(/C(S)=[CH:2]/S)=[N:1]\C
product: CC1=C(S)[CH:2](S)[N:1]1C
bonds: formed N1-C2
barrier: 40.2 ± 0.6 kcal/mol
reaction energy: 17.3 ± 0.6 kcal/mol

reactant: C/N=C(C)/[C:1](=C/[SH:3])[SH:2]
product: C/N=C(\C)[CH:1](C=[S:3])[SH:2]
bonds: broken S2-H4, S3-H5; formed C1-H4, S2-H5
barrier: 46.4 ± 0.6 kcal/mol
reaction energy: 6.7 ± 0.6 kcal/mol

reactant: CC(/C(S)=C/[SH:2])=[N:1]\C
product: C/C(=C(\S)C=[S:2])[NH:1]C
bonds: broken S2-H3; formed N1-H3
barrier: 56.7 ± 0.6 kcal/mol
reaction energy: -6.5 ± 0.6 kcal/mol

reactant: CO[C@@]1(C)[C@H:1](C)[C@@:2]1(C)[O:3][N:4]=O
product: CO[C@@](C)([C@H:1](C)[N:4]=O)[C:2](C)=[O:3]
bonds: broken C1-C2, O3-N4; formed C1-N4
barrier: 27.1 ± 0.9 kcal/mol
reaction energy: -27.0 ± 0.8 kcal/mol

reactant: CO[C@@:1]1(C)[C@H](C)[C@@:2]1(C)[O:3][N:4]=O
product: CO[C@@:1](C)([C@H](C)[C:2](C)=[O:3])[N:4]=O
bonds: broken C1-C2, O3-N4; formed C1-N4
barrier: 27.8 ± 0.8 kcal/mol
reaction energy: -29.0 ± 0.8 kcal/mol

reactant: CC(C)[CH:1]([CH3:2])[NH:3]N(C)C
product: CC(C)/[CH:1]=[N:3]/N(C)C.[CH4:2]
bonds: broken C1-C2, N3-H4; formed C2-H4
barrier: 86.8 ± 2.1 kcal/mol
reaction energy: 10.5 ± 0.6 kcal/mol

reactant: CN(C)N[CH:2]([CH:1](C)C)[CH3:3]
product: CN(C)N[CH:2]=[CH2:3].C[CH2:1]C
bonds: broken C1-C2, C3-H4; formed C1-H4
barrier: 109.1 ± 0.6 kcal/mol
reaction energy: 21.3 ± 0.6 kcal/mol